Calculated relative energies of isomers, eV (electronic energies, gas phase; best shapes found)

| isomer | energy |
|---|---|
| CC=C1CCCC1 | 0.00 |
| C=CC1CCCC1 | 0.15 ± 0.01 |
| C[C@H]1[C@H]2CCC[C@@H]12 | 0.41 ± 0.01 |

| isomer | energy |
|---|---|
| C#CC1=C(N)CBS1 | 0.00 |
| C#CC1SBCC1=N | 0.32 ± 0.02 |
| C#CC1=[S+][BH2-]CC1=N | 1.71 ± 0.02 |
| C=C=C=[S+][BH2-]CC#N | 1.91 ± 0.02 |
| C#CC1=C(N)C2[BH2-][S+]12 | 1.96 ± 0.03 |
| [CH-]=C=C1[SH+]BCC1=N | 2.92 ± 0.02 |

| isomer | energy |
|---|---|
| C=C1CCOC1=N | 0.00 |
| C=C(C#N)CCO | 0.19 ± 0.02 |
| C=CC(=C)C(=N)O | 0.26 ± 0.02 |
| C=C(C=N)CC=O | 0.47 ± 0.02 |
| CC(=C=N)CC=O | 0.85 ± 0.02 |
| C=CCCOC#N | 0.95 ± 0.02 |

| isomer | energy |
|---|---|
| Cc1nc(C)c(CBr)o1 | 0.00 |
| C=C=N/C(C)=C(\O)CBr | 1.76 ± 0.03 |
| C=C1N=C(C)C1(O)CBr | 1.83 ± 0.03 |
| C=C=[NH+]/C(C)=C(\[O-])CBr | 2.82 ± 0.03 |